Isomers by computed energy, kJ/mol (electronic energies, gas phase; best shapes found; machine-learned potential, ±3 kJ/mol)

| isomer | energy |
|---|---|
| C=C1OC(NC)OC1=S | 0 |
| C/N=C/OC(=S)C(C)=O | 22 |
| C=C(O/C=N/C)C(O)=S | 36 |
| C/N=C\OC(=S)C(C)=O | 38 |
| C=C(O)C(=S)O/C=N/C | 49 |

| isomer | energy |
|---|---|
| CC1NC(F)=NOC1=O | 0 |
| C=CC(=O)ONC(=N)F | 45 |
| CC(=C=O)N/C(F)=N\O | 137 |

| isomer | energy |
|---|---|
| NC1C(=O)C=CCN1O | 0 |
| N[C@@H]1C(=O)C[C@@H]2CN1O2 | 61 |
| N=CC(=O)/C=C\CNO | 85 |
| C/C=C\C(=O)C(N)N=O | 95 |
| ON1CC=C[C@@]2(O)N[C@@H]12 | 112 |
| [NH3+]/C=C([O-])/C=C\CN=O | 237 |

| isomer | energy |
|---|---|
| CCCN(N)C(C)=S | 0 |
| C=C([S-])[NH+](N)CCC | 129 |
| CC[CH-]N([NH3+])C(C)=S | 286 |